c1ccc(C2CO2)cc1 with 6 partners: lowest calculated barriers found (electronic energies, gas phase; relative to separate molecules; from a machine-learned potential)

- methylborane → CB[C@H]1C=CC=C[C@@H]1[C@H]1CO1 (barrier 69 ± 3 kJ/mol, reaction energy 7 ± 3 kJ/mol)
- furan → C1=C[C@H]2[C@@H](O1)[C@@H]1C=C[C@H]2C([C@H]2CO2)=C1 (barrier 173 ± 3 kJ/mol, reaction energy 62 ± 2 kJ/mol)
- phosphaethene → C1=C[C@@]2([C@H]3CO3)C=C[C@@H]1PC2 (barrier 78 ± 3 kJ/mol, reaction energy -25 ± 3 kJ/mol)
- dimethylborane → CB(C)OC(C)c1ccccc1 (barrier 138 ± 4 kJ/mol, reaction energy -332 ± 4 kJ/mol)
- methyl vinyl ether → CO[C@H]1C[C@@H]2C=C[C@@]1([C@@H]1CO1)C=C2 (barrier 165 ± 2 kJ/mol, reaction energy 21 ± 2 kJ/mol)
- methanethiol → CSC(CO)c1ccccc1 (barrier 176 ± 9 kJ/mol, reaction energy -145 ± 3 kJ/mol)